Calculated reactions (gas phase, electronic energies; reactants and products apart; closed-shell steps only)

reactant: C=[C:3]=[CH2:2].NCO[CH3:1]
product: C=[C:3]([CH2:1]OCN)[CH3:2]
bonds: broken C1-H4; formed C1-C3, H4-C2
barrier: 2.71 ± 0.02 eV
reaction energy: -1.65 ± 0.02 eV

reactant: CC/C(=C/[NH:2]C)C(C)=[CH2:1]
product: CCC(/C=[N:2]/C)=C(C)[CH3:1]
bonds: broken N2-H3; formed C1-H3
barrier: 1.21 ± 0.03 eV
reaction energy: -0.28 ± 0.03 eV

reactant: CC/[C:3](=C/[NH:4]C)[C:2](C)=[CH2:1]
product: CC[C@:3]1(/C=[N:4]/C)[CH2:1][C@@H:2]1C
bonds: broken N4-H5; formed C1-C3, C2-H5
barrier: 3.04 ± 0.09 eV
reaction energy: 0.09 ± 0.03 eV

reactant: CC/C(=C/[NH:2][CH3:3])C(C)=[CH2:1]
product: CC/C(C=[NH:2])=C(\C)[CH2:1][CH3:3]
bonds: broken N2-C3; formed C1-C3
barrier: 3.10 ± 0.03 eV
reaction energy: -0.45 ± 0.03 eV

reactant: C=[C:1](/C(=C\[NH:3]C)CC)[CH3:2]
product: C=[C:1]=C(/C=[N:3]/C)CC.[CH4:2]
bonds: broken C1-C2, N3-H4; formed C2-H4
barrier: 3.46 ± 0.03 eV
reaction energy: 1.10 ± 0.03 eV

reactant: CC/C(C(C)=[CH2:1])=[CH:2]/N[CH3:3]
product: CCC1=C(C)[CH2:1][CH2:3]N[CH2:2]1
bonds: broken C3-H4; formed C1-C3, C2-H4
barrier: 3.59 ± 0.09 eV
reaction energy: -0.70 ± 0.03 eV

reactant: C(=[CH:1]\C[CH:3]=[CH2:4])/[SH:2]
product: C([C@H:1]1C[C@H:3]1[CH3:4])=[S:2]
bonds: broken S2-H5; formed C1-C3, C4-H5
barrier: 1.84 ± 0.02 eV
reaction energy: 0.04 ± 0.02 eV

reactant: C(=[CH:1]\C[CH:3]=[CH2:4])/[SH:2]
product: C([C@@H:1]1C[C@H:3]1[CH3:4])=[S:2]
bonds: broken S2-H5; formed C1-C3, C4-H5
barrier: 1.99 ± 0.02 eV
reaction energy: -0.03 ± 0.02 eV

reactant: C=CC/[CH:1]=C/[SH:2]
product: C=CC[CH2:1]C=[S:2]
bonds: broken S2-H3; formed C1-H3
barrier: 2.33 ± 0.02 eV
reaction energy: -0.03 ± 0.02 eV

reactant: S/[CH:1]=C/[CH2:2][CH:3]=[CH2:4]
product: S[CH:1]1C=[CH:2][CH2:3][CH2:4]1
bonds: broken C2-H5; formed C1-C4, C3-H5
barrier: 2.79 ± 0.02 eV
reaction energy: -0.80 ± 0.02 eV

reactant: C=C[CH2:3]/[CH:1]=[CH:2]/S
product: C=C[C@H:3]1[CH2:1][C@@H:2]1S
bonds: broken C3-H4; formed C1-H4, C2-C3
barrier: 2.79 ± 0.02 eV
reaction energy: 0.22 ± 0.02 eV

reactant: S/[CH:1]=C/[CH2:2][CH:3]=[CH2:4]
product: S[CH2:1]C=[CH2:2].[CH:3]#[CH:4]
bonds: broken C2-C3, C4-H5; formed C1-H5
barrier: 3.18 ± 0.02 eV
reaction energy: 1.70 ± 0.02 eV

reactant: CCC(C)[C:1]#C[CH2:2][S:3]N
product: CCC(C)[C:1](=C=[CH2:2])[S:3]N
bonds: broken C2-S3; formed C1-S3
barrier: 1.81 ± 0.03 eV
reaction energy: 0.03 ± 0.03 eV

reactant: CCC(C)[C:1]#C[CH2:2][S:3][NH2:4]
product: CCC(C)[CH:1]=C=[CH2:2].[S:3]=[NH:4]
bonds: broken C2-S3, N4-H5; formed C1-H5
barrier: 1.94 ± 0.03 eV
reaction energy: 1.79 ± 0.09 eV

reactant: CCC(C)C#C[CH2:1][S:2][NH2:3]
product: CCC(C)C#C[CH:1]=[S:2].[NH3:3]
bonds: broken C1-H4, S2-N3; formed N3-H4
barrier: 2.35 ± 0.03 eV
reaction energy: 0.37 ± 0.03 eV

reactant: C[CH:3](C#[C:4]CSN)[CH2:2][CH3:1]
product: C[CH:3]=C=[CH:4]CSN.[CH2:1]=[CH2:2]
bonds: broken C1-H5, C2-C3; formed C4-H5
barrier: 2.68 ± 0.03 eV
reaction energy: 1.20 ± 0.03 eV

reactant: Clc1ccc(/[CH:1]=[CH:2]/[SH:3])cc1
product: Clc1ccc([CH:1]2[CH2:2][S:3]2)cc1
bonds: broken S3-H4; formed C1-S3, C2-H4
barrier: 2.06 ± 0.09 eV
reaction energy: -0.04 ± 0.03 eV

reactant: Clc1ccc(/C=C/[SH:1])[cH:2]c1
product: ClC1=C[CH2:2]/C(=C\C=[S:1])C=C1
bonds: broken S1-H3; formed C2-H3
barrier: 3.13 ± 0.03 eV
reaction energy: 1.08 ± 0.03 eV

reactant: S=[C:1]1[O:2][CH:3]2CN=C=[C:4]12
product: S=[C:1]=[C:4]=C=NC[CH:3]=[O:2]
bonds: broken C1-O2, C3-C4
barrier: 0.77 ± 0.09 eV
reaction energy: -2.52 ± 0.09 eV

reactant: S=C1OC2[CH2:1][N:2]=C=[C:3]12
product: S=C1O[C@@H]2[CH2:1][C@:3]12C#[N:2]
bonds: broken C1-N2; formed C1-C3
barrier: 0.78 ± 0.09 eV
reaction energy: -2.62 ± 0.09 eV